Calculated barriers (gas phase, electronic energies; closed-shell steps only; from a machine-learned potential, ±0.6 kcal/mol)

Start: C[C@H](Cl)C[C@@H](S)C[SiH3]
- C/C=C/C(S)C[SiH3].Cl: barrier 55.5 kcal/mol  (loss of hydrogen chloride)
- CC(Cl)C/C=C/[SiH3].S: barrier 65.0 kcal/mol  (loss of hydrogen sulfide)
- CC(Cl)C/C=C\[SiH3].S: barrier 65.2 kcal/mol  (loss of hydrogen sulfide)
- CC(Cl)/C=C/C[SiH3].S: barrier 65.8 kcal/mol  (loss of hydrogen sulfide)
- C[C@@H](C[C@H](C)Cl)S[SiH3]: barrier 71.5 kcal/mol
- C[C@H](Cl)C[C@H]([SiH3])CS: barrier 76.7 kcal/mol